Calculated reactions, lowest barriers found (electronic energies, gas phase; relative to separate molecules; machine-learned potential, ±0.6 kcal/mol)

Reactant: C=P.CC(=O)C(C)=O
Product: C=C(OPC)C(C)=O
Reaction energy: -25.1 kcal/mol
Barrier: 22.5 kcal/mol

Reactant: C=P.CC(=O)C(C)=O
Product: CC(=O)C1(C)CPO1
Reaction energy: -27.9 kcal/mol
Barrier: 36.2 kcal/mol

Reactant: C=P.CC(=O)C(C)=O
Product: CCPC(=O)C(C)=O
Reaction energy: -25.2 kcal/mol
Barrier: 66.4 kcal/mol